Loss of hydrogen fluoride, calculated (electronic energies, gas phase; products apart, ions in contact; closed-shell steps only)

(reaction energy; eV)
- CC(C[SiH3])OC(=O)CC(F)(F)F → CC(C[SiH3])OC(=O)C=C(F)F.F: 1.24 ± 0.04
- [OH2+]CCF → C1C[OH+]1.F: 0.34 ± 0.01
- CC(CC(F)F)OC(=O)CCCl → CC(/C=C/F)OC(=O)CCCl.F: 1.02 ± 0.04
- O=C1CC(F)PO1 → F.O=C1CC=PO1: 0.08 ± 0.02
- C=CC(C)(F)/C=C/C → C=C=C(C)/C=C/C.F: 0.91 ± 0.02
- CC(C)OC(=O)CC(F)F → CC(C)OC(=O)/C=C/F.F: 0.87 ± 0.03
- N#CC(F)(CF)NS → F.N#C/C(CF)=N\S: 0.28 ± 0.02
- CCC(C)/N=C\F → C[C@H]1C=N[C@@H]1C.F: 1.01 ± 0.02
- N#CC(F)(CF)NS → F.N#C/C(CF)=N/S: 0.38 ± 0.02
- CO/C(C)=C/OC(F)NN → CO/C(C)=C/O/C=N\N.F: 0.31 ± 0.03
- CC(=O)OC(C)CC(F)(F)F → CC(=O)OC(C)C=C(F)F.F: 1.38 ± 0.03
- CCC(=O)C(F)/N=C(\O)S → CCC(=O)/C=N\C(=O)S.F: 0.52 ± 0.03
- CC(CF)OC(=O)CCF → C=C(C)OC(=O)CCF.F: 0.56 ± 0.03
- C/C=C1\NC1(C)F → C/C=C1N=C\1C.F: 0.75 ± 0.02
- CC(F)=C=C(F)C(C)N → C=C(F)C#CC(C)N.F: 0.53 ± 0.03
- CC(CC(F)(F)F)OC(=O)CC#N → CC(C=C(F)F)OC(=O)CC#N.F: 1.38 ± 0.04
- OON1CNC(F)S1 → F.OON1CN=CS1: 0.35 ± 0.02
- C[C@H](N)[C@](C)(O)F → CC(=O)C(C)N.F: 0.60 ± 0.02
- CC(F)C(=O)C(=O)SN → C=CC(=O)C(=O)SN.F: 0.47 ± 0.03
- ON[C@H](F)[C@](F)(Cl)[C@@H]1CCO1 → F.[O-]/[NH+]=C/[C@](F)(Cl)[C@@H]1CCO1: 0.63 ± 0.03
- CC1(F)CNCC[SiH2]1 → C=C1CNCC[SiH2]1.F: 0.58 ± 0.02
- CCC(F)(C#N)C(F)(F)Cl → C/C=C(\C#N)C(F)(F)Cl.F: 0.22 ± 0.03
- CNC(=O)C(F)CCO → CNC(=O)/C=C\CO.F: 0.56 ± 0.03